Easiest reactions found, calculated (electronic energies, gas phase; products apart; closed-shell steps only)

{"reactant": "C=CCC/C=C(\\C)N", "reactions_kcal_mol": [{"product": "C=CCC(C)(N)C=C", "reaction_energy": 4.1, "barrier": 39.1, "error": 0.6, "type": "[3,3] sigmatropic shift"}, {"product": "C=C=C.C=CC(C)N", "reaction_energy": 40.2, "barrier": 74.1, "error": 0.6}, {"product": "C=CCC/C=C(\\[CH2-])[NH3+]", "reaction_energy": 63.0, "barrier": 75.8, "error": 0.6, "type": "[1,3] hydrogen shift"}, {"product": "CC(N)=C1CCCC1", "reaction_energy": -18.9, "barrier": 108.2, "error": 0.6}]}
{"reactant": "CC(=O)[C@@]1(O)C[C@@H]1Cl", "reactions_kcal_mol": [{"product": "C[C@]1(O)O[C@@]12C[C@@H]2Cl", "reaction_energy": 28.5, "barrier": 56.1, "error": 0.6}, {"product": "C=C(O)[C@@]1(O)C[C@@H]1Cl", "reaction_energy": 13.2, "barrier": 70.1, "error": 0.6, "type": "[1,3] hydrogen shift"}, {"product": "CC(=O)C1(O)C=C1.Cl", "reaction_energy": 35.3, "barrier": 76.8, "error": 0.6, "type": "loss of hydrogen chloride"}, {"product": "CC(=O)C(=O)CCCl", "reaction_energy": -17.2, "barrier": 77.5, "error": 0.7}, {"product": "CC(=O)C1=CC1Cl.O", "reaction_energy": 35.9, "barrier": 84.5, "error": 0.6, "type": "loss of water"}, {"product": "CC=O.O=C1CC1Cl", "reaction_energy": 37.6, "barrier": 105.2, "error": 0.6, "type": "loss of acetaldehyde"}]}
{"reactant": "C/C(P)=C(\\O)NS", "reactions_kcal_mol": [{"product": "CC(=P)C(=N)O.S", "reaction_energy": -0.5, "barrier": 40.1, "error": 2.1, "type": "loss of hydrogen sulfide"}, {"product": "C[C@@H](P)[C@]1(O)NS1", "reaction_energy": 6.3, "barrier": 44.1, "error": 0.5}, {"product": "CC(P)C(=O)NS", "reaction_energy": -16.8, "barrier": 50.7, "error": 0.5, "type": "[1,3] hydrogen shift"}, {"product": "CC(P)/C(O)=N/S", "reaction_energy": -8.2, "barrier": 52.3, "error": 0.5, "type": "[1,3] hydrogen shift"}, {"product": "C=C(P)C(=O)NS.[H][H]", "reaction_energy": 20.3, "barrier": 59.9, "error": 0.5, "type": "loss of hydrogen"}, {"product": "CC(P)=C=NS.O", "reaction_energy": 24.2, "barrier": 65.6, "error": 0.5, "type": "loss of water"}]}
{"reactant": "CN[C@@H]1OCNC[C@H]1S", "reactions_kcal_mol": [{"product": "C/N=C/C(S)CNCO", "reaction_energy": 11.1, "barrier": 56.6, "error": 0.6}, {"product": "C=NC[C@@H](S)[C@@H](O)NC", "reaction_energy": 11.5, "barrier": 62.7, "error": 0.6}, {"product": "C/N=C\\C(S)CNCO", "reaction_energy": 15.5, "barrier": 64.9, "error": 0.6}, {"product": "CNC1=CCNCO1.S", "reaction_energy": 15.7, "barrier": 83.4, "error": 2.1, "type": "loss of hydrogen sulfide"}, {"product": "CNC1C=CNCO1.S", "reaction_energy": 19.7, "barrier": 85.9, "error": 0.7, "type": "loss of hydrogen sulfide"}, {"product": "CNCOC(C=S)NC", "reaction_energy": 24.9, "barrier": 112.7, "error": 0.7}]}
{"reactant": "C=CC(C)(CN)NNC", "reactions_kcal_mol": [{"product": "C/C=C(\\C)CN.CN=N", "reaction_energy": 10.3, "barrier": 41.2, "error": 0.7}, {"product": "C=CC(C)(N)CN.C=N", "reaction_energy": -5.6, "barrier": 70.6, "error": 0.6}, {"product": "C=CC(C)NNC.C=N", "reaction_energy": 25.0, "barrier": 99.4, "error": 0.6}]}
{"reactant": "C=CN(C)C#CCC", "reactions_kcal_mol": [{"product": "C=C.CC=C=C=NC", "reaction_energy": 23.7, "barrier": 88.6, "error": 0.6, "type": "loss of ethylene"}]}